Easiest reactions found, calculated (electronic energies, gas phase; products apart; closed-shell steps only)

COC(=O)[C@@H]1[C@@H]2C[C@@H]21

| product | barrier (kcal/mol) | reaction energy (kcal/mol) | kind |
|---|---|---|---|
| C=C/C=C/C(=O)OC | 41.3 ± 0.3 | -30.5 ± 0.3 |  |
| CO/C(O)=C/C1C=C1 | 67.0 ± 0.3 | +32.0 ± 0.3 |  |
| CO/C(O)=C1/[C@H]2C[C@@H]12 | 76.0 ± 0.3 | +36.5 ± 0.3 | [1,3] hydrogen shift |
| CO.O=C=C1[C@H]2C[C@@H]12 | 81.0 ± 0.3 | +54.5 ± 0.3 | loss of methanol |

---

COC1NCC(=O)NN1C

| product | barrier (kcal/mol) | reaction energy (kcal/mol) | kind |
|---|---|---|---|
| COC1NCC(O)=NN1C | 45.4 ± 0.7 | +5.6 ± 0.7 | [1,3] hydrogen shift |
| CN1C=NCC(=O)N1.CO | 49.0 ± 0.7 | +13.5 ± 0.7 | loss of methanol |
| C=NC(NCC(=N)O)OC | 59.8 ± 0.7 | -1.0 ± 0.7 |  |
| CNNC(=O)C/N=C/OC | 62.3 ± 0.7 | +0.6 ± 0.7 |  |

---

ClC[C@@H]1S[C@H]2C[C@@H]12

| product | barrier (kcal/mol) | reaction energy (kcal/mol) | kind |
|---|---|---|---|
| S=CC/C=C/CCl | 44.4 ± 2.1 | -7.1 ± 0.5 |  |
| SC(CCl)C1C=C1 | 64.5 ± 2.1 | +25.1 ± 0.5 |  |

---

C=C=C1N=CCC1(Cl)OCF

| product | barrier (kcal/mol) | reaction energy (kcal/mol) | kind |
|---|---|---|---|
| C=C1CO[C@@]2(Cl)C[C@@H](F)N=C12 | 66.9 ± 0.8 | -27.1 ± 0.8 |  |
| C#CC1=C(Cl)CC=N1.OCF | 72.5 ± 0.8 | +17.8 ± 0.8 |  |
| C=CC1=NC=CC1(Cl)OCF | 74.1 ± 0.8 | -12.5 ± 0.8 | [1,5] hydrogen shift |
| C#C[C-]1[NH+]=CCC1(Cl)OCF | 83.4 ± 0.8 | +27.2 ± 0.8 | [1,4] hydrogen shift |